Calculated relative energies of isomers, eV (electronic energies, gas phase; best shapes found; ±0.03 eV)

COC1=C=CCC(N)=CC1 < C=C/C(N)=C\C=C=COC < C=C=C(N)CC=C=COC < C=C[C@@]1(N)C[C@H]1C#COC < COC#C[C@@H]1C[C@@]12N[C@H]2C
0.00, 0.04, 0.95, 1.11, 1.82